Calculated reactions, lowest barriers found (electronic energies, gas phase; products apart; closed-shell steps only)

reactant: C[C@@H](S)[C@@]1(C)C[C@@H]1C
product: CCC[C@@]1(C)S[C@@H]1C
barrier: 55.1 ± 0.6 kcal/mol
reaction energy: -11.1 ± 0.6 kcal/mol

reactant: C[C@@H](S)[C@@]1(C)C[C@@H]1C
product: C.C[C@H]1C[C@]1(C)C=S
barrier: 87.2 ± 2.1 kcal/mol
reaction energy: 17.1 ± 0.6 kcal/mol